Loss of methanol: 10 computed examples (gas phase, no zero-point energy; products apart; closed-shell steps only)

reaction energy, barrier in kcal/mol
COC(=O)COC(F)(F)F → CO.O=C=COC(F)(F)F: 53.1 ± 0.7, 83.5 ± 0.7
COC(=O)CS → CO.O=C=CS: 40.2 ± 0.4, 74.2 ± 0.4
COCCC(=O)OC → C=CC(=O)OC.CO: 16.5 ± 0.3, 58.5 ± 0.3
COP(S)C(C)CCCSC → CO.CSCCCC(C)P=S: 29.7 ± 0.8, 33.8 ± 0.8
COC(=O)CC1CC1 → CO.O=C=CC1CC1: 41.5 ± 0.3, 76.2 ± 0.3
COOCC(=O)OCC(N)=O → CO.NC(=O)COC(=O)C=O: -43.0 ± 0.8, 41.0 ± 2.1
CO[C@]1(O)NP(C)[C@H](C)[C@@H]1O → CO.C[C@@H]1[C@H](O)C(O)=NP1C: 14.3 ± 0.8, 58.3 ± 0.8
C[SiH2]N(C)C(C)(C)CO → C=C(C)N(C)[SiH2]C.CO: 20.1 ± 0.6, 95.3 ± 0.6
COC(C)(C=O)C(C)C → CC(=C=O)C(C)C.CO: 16.2 ± 0.4, 79.6 ± 0.4
C/C=C/C(P)OC → C/C=C/C=P.CO: 8.5 ± 0.5, 48.6 ± 0.5